Computed reactions and their energies (gas phase, electronic energies; reactants and products apart; machine-learned potential, ±0.5 kcal/mol)

Br.C=C=COC(F)(F)F

| product | reaction energy (kcal/mol) |
|---|---|
| C=CC(Br)OC(F)(F)F | -33 |
| C=C(Br)COC(F)(F)F | -35 |
| C=C=CBr.OC(F)(F)F | -8 |

CC[C@]12C[C@@]1(C)O2

| product | reaction energy (kcal/mol) |
|---|---|
| C=C(CC)C(C)=O | -55 |
| C=C(C)C(=O)CC | -56 |

C=C=CC(C)=O.C=CC(=C)OC

| product | reaction energy (kcal/mol) |
|---|---|
| C=C(OC)C(C)CC#CC(C)=O | -21 |
| C=C=C(C/C=C(\C)OC)C(C)=O | -21 |
| C=C=CC(=O)CC/C(=C\C)OC | -21 |